Substituent effects on [R]C1=CC1 with hydrogen bromide, computed (gas phase, no zero-point energy; relative to separate molecules; lowest routes found; from a machine-learned potential)

R = trifluoromethyl: Br.FC(F)(F)C1=CC1 → C=C(CBr)C(F)(F)F

barrier, kcal/mol
Br.COC(=O)C1=CC1 → C=C(CBr)C(=O)OC: 24.9 ± 2.1
Br.COCC1=CC1 → C=C(CBr)COC: 17.5 ± 0.5
Br.FC(F)(F)C1=CC1 → C=C(CBr)C(F)(F)F: 26.4 ± 0.6
Br.CS(=O)(=O)C1=CC1 → C=C(CBr)S(C)(=O)=O: 25.0 ± 0.6
Br.C1=CC1 → C=CCBr: 21.3 ± 0.3
Br.N#CC1=CC1 → C=C(C#N)CBr: 28.5 ± 0.5
Br.OCC1=CC1 → C=C(CO)CBr: 18.8 ± 0.4